Easiest reactions found, calculated (gas phase, electronic energies; reactants and products apart; closed-shell steps only)

Reactions of OC1=CC1Cl
  Cl.O=C1C=C1   barrier 0.84 ± 0.02 eV   ΔE = 0.21 ± 0.02 eV  (loss of hydrogen chloride)
  O=C=CCCl   barrier 2.72 ± 0.02 eV   ΔE = -1.57 ± 0.02 eV
  O=C1CC1Cl   barrier 3.05 ± 0.02 eV   ΔE = -0.55 ± 0.02 eV

Reactions of CC1(C)CS1.CN=C=NC#N
  CC(C)(C)SCN=C=NC#N   barrier 3.13 ± 0.09 eV   ΔE = -0.84 ± 0.03 eV
  CN/C(=N/C#N)C1SC1(C)C   barrier 3.34 ± 0.03 eV   ΔE = -1.70 ± 0.03 eV  (addition)

Reactions of CC(=O)C1(N(C)N)CC1=S
  C=C1SC1(C(C)=O)N(C)N   barrier 1.07 ± 0.03 eV   ΔE = -0.56 ± 0.03 eV  ([1,3] shift of a group)
  C/C(O)=C(/C=C=S)N(C)N   barrier 1.32 ± 0.03 eV   ΔE = -0.18 ± 0.03 eV
  C/C(O)=C1\CC1=S.CN=N   barrier 2.03 ± 0.03 eV   ΔE = 1.07 ± 0.03 eV
  C/C([O-])=C(/CC=S)[N+](C)=N   barrier 2.20 ± 0.09 eV   ΔE = -0.35 ± 0.03 eV
  CN1N[C@@](C)(O)[C@]12CC2=S   barrier 2.31 ± 0.03 eV   ΔE = 0.53 ± 0.03 eV
  CC(=O)/C(=C/C=S)N(C)N   barrier 2.46 ± 0.09 eV   ΔE = -0.81 ± 0.03 eV
  C=C=O.CN(N)C1=C(S)C1   barrier 2.78 ± 0.03 eV   ΔE = 1.78 ± 0.03 eV  (loss of ketene)

Reactions of C[C@@H]1CC[C@H]1C=S
  C=CCC/C=C/S   barrier 1.65 ± 0.02 eV   ΔE = 0.04 ± 0.02 eV
  CC1CC/C1=C/S   barrier 2.66 ± 0.02 eV   ΔE = 0.08 ± 0.02 eV  ([1,3] hydrogen shift)

Reactions of C=C=C(C)C(=O)/C=N/C
  C#C/C(C)=C(O)/C=N/C   barrier 1.94 ± 0.03 eV   ΔE = 0.14 ± 0.03 eV  ([1,5] hydrogen shift)

Reactions of CSc1csc(O)n1.S=N[C@@H]1C[C@@H]1Cl
  CSc1csc(=O)n1SN[C@@H]1C[C@@H]1Cl   barrier -0.26 ± 0.10 eV   ΔE = -1.70 ± 0.10 eV  (addition)